Addition, calculated (gas phase, no zero-point energy; relative to separate molecules; ±0.8 kcal/mol)

(barrier, reaction energy; kcal/mol)
CC(=S)C1CN1.S=C1CCSN1 → C[C@@H](SSC1=NSCC1)[C@H]1CN1: 22, -17
CO/N=C(\N)O.PCS/C=C\S → CON(C(N)=O)C(S)CSCP: 26, -26
C/C(O)=C/CN.CP(C)C=O → CP(C)C(=O)C(C)(O)CCN: 52, -23
CCc1cnno1.NC#CC=O → CCC1=CN(C(N)=C=C=O)NO1: 43, -1
C[C@@]12O[C@@H]1[C@@H]2P.O=C1SNC1F → C[C@@]12O[C@@H]1[C@@H]2P[C@]1(O)SN[C@H]1F: 44, -12
C#C/N=C1/CO1.FC1(Cl)O[SiH2]1 → F[C@@]1(Cl)O[Si@H]1C=C=N[C@H]1CO1: 18, -55
C1=CCCPC=1.O=C(F)c1nccs1 → O=C(F)[C@@H]1N=C[C@@H](P2C=C=CCC2)S1: 45, -7
C/C=C(/Cl)SC.Cc1cc(=S)n(Br)s1 → C=C1SN(Br)C(=S)[C@@H]1[C@@H](C)[C@@H](Cl)SC: 38, -8
CC/C(Cl)=C/N.NC=C1COC1 → CC[C@@](Cl)(C=N)[C@H](N)C1COC1: 33, -21
C1=CCCPC=1.O=C(F)c1nccs1 → OC(F)(C1=CPCC=C1)c1nccs1: 32, -44
O=C(CO)CF.OC1(Br)N=N1 → OCC(O)(CF)OC1(Br)N=N1: 38, -7
C/N=c1\ncos1.CC1(C)C=CC1 → C=N[C@@]1([C@@H]2CCC2(C)C)N=COS1: 36, -20
C/C(P)=C/C=O.CC1C=CO1 → CC1=C[C@@H]([C@@H](C=O)[C@@H](C)P)O1: 35, -23
NOCSCF.O=C(F)CC=S → OC(F)(CC=S)NOCSCF: 32, -10
CC(=S)C1CN1.S=C1CCSN1 → C=C(SS[C@@H]1CCSN1)[C@@H]1CN1: 33, -4